Calculated relative energies of isomers, kcal/mol (electronic energies, gas phase; best shapes found)

CC(CS)(CCN=N)C(N)=O < CC(N)(O)/C(=C/S)CCN=N < C[C@]1(O)N[C@@H](S)[C@@H]1CCN=N < C=NN[C@H](S)C(=C)[C@](C)(N)O
0.0, 22.5 ± 0.8, 26.3 ± 0.8, 27.1 ± 0.8

---

CCC(C=O)C=O < CCO/C=C\C=O < C[C@H]1O[C@H]1/C=C\O
0.0, 11.3 ± 0.3, 19.5 ± 0.3

---

C=C1CNC[C@](C)(F)[C@@H]1C < C[C@H]1[C@@](C)(F)CN2C[C@@]12C < C=C(F)CNC/C(C)=C\C < C=CCNCC(C)(F)C=C
0.0, 8.7 ± 0.7, 25.6 ± 0.7, 26.6 ± 0.7

---

C=CC(C=O)N(C)C=O < C=N[C@@H]1OC[C@@H]1/C=C/O < C=N[C@@H]1OC[C@@H]1/C=C\O < CN1[C@H](C=O)[C@H]2CO[C@H]21
0.0, 30.9 ± 0.6, 31.5 ± 0.6, 35.2 ± 0.6

---

CNC1(Br)C(=O)CCN=C1C < C/N=C1\C(=O)CCNC1(C)Br < C=NC1=C(O)CCNC1(C)Br < C=N[C@]12O[C@H]1CCN[C@]2(C)Br < C=NC(C)(Br)/C(=N/C)C(=C)O
0.0, 4.7 ± 0.8, 9.7 ± 0.8, 26.3 ± 0.8, 31.2 ± 0.8

---

C=C1CC(O)=C1C(C)(C)Br < C=C=C(C(=C)O)C(C)(C)Br < C=CC1(C(C)(C)Br)CC1=O
0.0, 11.1 ± 0.7, 13.4 ± 0.7

---

C/C=C/C(O)(CO)N(C)CCl < CC[C@H]1OC[C@]1(O)N(C)CCl < CC[C@H]1O[C@]1(CO)N(C)CCl
0.0, 7.1 ± 0.8, 14.2 ± 0.8

---

C=C1OCCC1(C)O < C[C@]12OCC[C@@]1(C)O2 ≈ C=C(OCC)C(C)=O < CC1=[O+][CH-]CC1(C)O
0.0, 4.0 ± 0.3, 4.0 ± 0.3, 46.6 ± 0.3

---

OCPC1CCNC1 < C=C(CCN)PCO < C=NCC(C)PCO < OCPC1[CH-]C[NH2+]C1
0.0, 13.1 ± 0.6, 13.7 ± 0.6, 69.9 ± 0.6

---

CC[Si](C)(Br)/C(F)=N\C < CN[C@]1(F)CC[Si@]1(C)Br < C=[Si](Br)CCC(F)NC
0.0, 5.7 ± 0.6, 35.0 ± 0.6